Isomers, calculated energies in kcal/mol (gas phase, electronic energies; best shapes found; from a machine-learned potential)

| isomer | energy |
|---|---|
| C=C=C1[C@@H]2CC[C@H]1NC2 | 0.0 |
| C#CC1=CCCC1CN | 0.6 ± 0.6 |
| C=C=C=CCC/C=C/N | 24.2 ± 0.6 |
| C#C[C@@H]1[C@@H]2CC[C@]12CN | 30.7 ± 0.6 |

| isomer | energy |
|---|---|
| CCC(C=P)CN | 0.0 |
| CC/C(=C\P)CN | 0.0 |
| CC[C@@H]1[C@H](N)[C@H]1P | 4.8 ± 0.5 |
| CCC1(CP)CN1 | 9.3 ± 0.5 |

| isomer | energy |
|---|---|
| N/C=C/CC=C=O | 0.0 |
| N/C=C1/CC1C=O | 12.9 ± 0.5 |
| NC=C=C/C=C\O | 15.0 ± 0.5 |
| N=C[C@@]12C[C@@H]1[C@H]2O | 26.1 ± 0.5 |
| C=C(C=[NH2+])/C=C/[O-] | 30.3 ± 2.1 |

| isomer | energy |
|---|---|
| CC(C)C#C[BH2-]C#[O+] | 0.0 |
| BC#CC(=O)C(C)C | 12.6 ± 0.6 |
| BC(=O)C#CC(C)C | 28.4 ± 0.6 |
| B=C(O)C#CC(C)C | 55.9 ± 0.6 |

| isomer | energy |
|---|---|
| CNC1=COC(O)C1 | 0.0 |
| CNC(C=O)CC=O | 0.6 ± 0.6 |
| CN[C@@H]1C=CO[C@@H]1O | 0.8 ± 0.6 |
| CN1[C@H](C=O)C[C@@H]1O | 8.2 ± 0.6 |
| CNC(C=O)/C=C/O | 9.8 ± 0.6 |

| isomer | energy |
|---|---|
| C=C/C=N\C(=C)OC(C)C | 0.0 |
| C=C(N=C=CC)OC(C)C | 5.5 ± 0.7 |
| C=C(N=C1CC1)OC(C)C | 19.8 ± 0.7 |
| C=C(NC1=CC1)OC(C)C | 29.6 ± 0.7 |
| C=C([N-]C1=CC1)[OH+]C(C)C | 83.1 ± 0.7 |

| isomer | energy |
|---|---|
| NSN=C=O | 0.0 |
| NC(=O)N=S | 14.2 ± 2.0 |
| N=C(O)N=S | 28.6 ± 2.0 |
| N=C([O-])[NH+]=S | 41.4 ± 2.0 |
| N=C([O-])N=[SH+] | 59.4 ± 2.1 |

| isomer | energy |
|---|---|
| C/C=C1/N=C(CC)C1=O | 0.0 |
| CC#CC(=O)C(=N)CC | 5.2 ± 0.6 |
| C=C=C=C(O)C(=N)CC | 22.7 ± 0.6 |
| C=C=C=C([O-])C(=[NH2+])CC | 30.1 ± 0.7 |

| isomer | energy |
|---|---|
| OB(O)C1=CCCC1O | 0.0 |
| CC/C=C(\C=O)B(O)O | 3.4 ± 0.6 |
| OB(O)[C@@]12CCC[C@@H]1O2 | 13.0 ± 0.6 |
| O=CCC/C=C/B(O)O | 14.0 ± 0.6 |

| isomer | energy |
|---|---|
| NC/C(N)=C\N=C=S | 0.0 |
| N=C(C=S)/C(N)=C\N | 13.4 ± 0.6 |
| N/C=C(/N)C1NC1=S | 35.4 ± 0.6 |